Calculated reactions and barriers (electronic energies, gas phase; relative to separate molecules; products apart, ions in contact; closed-shell steps only)

C/C=N/[NH:3][CH3:4].[O+]#[C:1][B-](O)=[CH2:2] → C/C=N/[NH:3][C:1](=O)B(O)[CH2:2][CH3:4] (two become one): broken N3–C4; formed C1–N3, C2–C4; energy change -60.6 ± 0.7 kcal/mol, Ea = 54.0 ± 2.2 kcal/mol


C/C(O)=[O+]/Cc1cc[c:1]([O:2][CH3:3])cc1 → C/C(O)=[O+]/Cc1cc[cH:1]cc1.[O:2]=[CH2:3] (loss of formaldehyde): broken C1–O2, C3–H4; formed C1–H4; energy change 11.5 ± 0.5 kcal/mol, Ea = 95.8 ± 2.1 kcal/mol


CC1(C)C[C:3](O)([NH2:4])[P:2]1C=[CH2:1] → CC(C)(C[C:3](O)=[NH:4])/[P:2]=C/[CH3:1] (rearrangement): broken P2–C3, N4–H5; formed C1–H5; energy change -9.0 ± 0.7 kcal/mol, Ea = 36.5 ± 0.7 kcal/mol

C=CP1C(C)(C)C[C:1]1([NH2:2])[OH:3] → C=CP1C(C)(C)C[C:1]1=[O:3].[NH3:2] (loss of ammonia): broken C1–N2, O3–H4; formed N2–H4; energy change 7.4 ± 0.7 kcal/mol, Ea = 41.1 ± 0.7 kcal/mol

C=CP1C(C)(C)C[C:1]1([NH2:2])[OH:3] → C=CP1C(C)(C)C[C:1]1=[NH:2].[OH2:3] (loss of water): broken C1–O3, N2–H4; formed O3–H4; energy change 11.8 ± 0.7 kcal/mol, Ea = 56.7 ± 0.7 kcal/mol

C=CP1C(C)(C)[CH2:1][C:2]1(N)[OH:3] → C=CP(C(C)(C)[CH3:1])[C:2](N)=[O:3] (rearrangement): broken C1–C2, O3–H4; formed C1–H4; energy change -21.9 ± 0.7 kcal/mol, Ea = 60.7 ± 0.7 kcal/mol


C/[N:1]=C(\Br)[NH2:2].NC(CS)[C:4]#[CH:3] → C[N:1](C(Br)=[NH:2])/[CH:3]=[CH:4]/C(N)CS (addition): broken N2–H5; formed N1–C3, H5–C4; energy change -33.5 ± 0.8 kcal/mol, Ea = 30.1 ± 0.8 kcal/mol

N/[C:2](Br)=N/[CH3:1].NC(CS)[C:4]#[CH:3] → N[C@H](CS)/[CH:4]=[CH:3]/[C@@:2](N)(Br)N=[CH2:1] (addition): broken C1–H5; formed C2–C3, H5–C4; energy change -26.0 ± 0.8 kcal/mol, Ea = 39.6 ± 0.8 kcal/mol